Computed reactions, easiest found (gas phase, no zero-point energy; reactants and products apart; closed-shell steps only)

**NOC1=COC=C=C1F**
* C#C/C(F)=C(\C=O)ON, energy change -8.1 ± 0.6 kcal/mol   barrier 13.4 ± 0.6 kcal/mol  (ring opening)
* NOc1c[o+][c-]cc1F, energy change 0.3 ± 0.6 kcal/mol   barrier 69.5 ± 0.6 kcal/mol  ([1,2] hydrogen shift)

---

**C1C[C@@H]2O[C@H]2CN1**
* O=CC1CCNC1, energy change -59.1 ± 0.5 kcal/mol   barrier 26.9 ± 2.1 kcal/mol

---

**C/C=N\C(/C=C/S)/N=C/F**
* CC=N.F/C=N/C=C\C=S, energy change 11.1 ± 0.7 kcal/mol   barrier 53.9 ± 0.7 kcal/mol
* C=C[N-]C(CC=[SH+])/N=C/F, energy change 48.2 ± 2.1 kcal/mol   barrier 56.4 ± 2.1 kcal/mol  ([1,5] hydrogen shift)
* C/C=N\C(CC=S)/N=C/F, energy change -2.6 ± 0.7 kcal/mol   barrier 61.3 ± 0.7 kcal/mol  ([1,3] hydrogen shift)
* F/C=N/[C@@H]1C[C@H](S)CC=N1, energy change -22.9 ± 0.7 kcal/mol   barrier 69.1 ± 2.1 kcal/mol
* C/C=N\C=C=CS.N=CF, energy change 30.8 ± 0.7 kcal/mol   barrier 72.9 ± 0.7 kcal/mol
* C#CS.C/C=N\C=N/CF, energy change 40.1 ± 0.7 kcal/mol   barrier 74.0 ± 0.7 kcal/mol

---

**O=C(Cl)N1CC1=O**
* O=C=NCC(=O)Cl, energy change -35.4 ± 0.5 kcal/mol   barrier 17.8 ± 0.5 kcal/mol
* O=C1COC(Cl)=N1, energy change -25.0 ± 0.5 kcal/mol   barrier 39.1 ± 0.5 kcal/mol  ([1,3] shift of a group)
* O=C(Cl)/N=C1/CO1, energy change 8.1 ± 0.5 kcal/mol   barrier 41.8 ± 2.1 kcal/mol  ([1,3] shift of a group)

---

**CC/C=C(/F)C(C)/C=N/SC**
* CCC#CC(C)/C=N/SC.F, energy change 23.7 ± 0.8 kcal/mol   barrier 74.2 ± 0.8 kcal/mol  (loss of hydrogen fluoride)

---

**COC1=C/C(=C/F)C(=O)C1**
* COC1=CC(=O)C(CF)=C1, energy change 0.6 ± 0.7 kcal/mol   barrier 79.9 ± 0.7 kcal/mol  ([1,5] hydrogen shift)

---

**O=C([C@@H]1CS1)[C@@](F)(Cl)Br**
* C=CSC(=O)C(F)(Cl)Br, energy change -0.4 ± 0.6 kcal/mol   barrier 61.8 ± 0.6 kcal/mol
* O/C(=C1/CS1)C(F)(Cl)Br, energy change 15.9 ± 0.6 kcal/mol   barrier 76.3 ± 0.6 kcal/mol  ([1,3] hydrogen shift)

---

**C[Si](C)(C)CO.Cc1cc(=S)n(Br)s1**
* CC1=CC(S)(OC[Si](C)(C)C)N(Br)S1, energy change 4.7 ± 1.0 kcal/mol   barrier 37.5 ± 1.0 kcal/mol  (addition)
* CC1=CC(S)N(Br)S1.C[Si](C)(C)C=O, energy change 13.7 ± 1.0 kcal/mol   barrier 40.4 ± 1.0 kcal/mol
* CC1(OC[Si](C)(C)C)CC(=S)N(Br)S1, energy change -9.8 ± 1.0 kcal/mol   barrier 50.3 ± 1.0 kcal/mol  (addition)
* CC1(C)SN(Br)C(=S)C1[Si](C)(C)CO, energy change -12.9 ± 1.0 kcal/mol   barrier 65.3 ± 1.0 kcal/mol